Isomers by computed energy, eV (gas phase, electronic energies; best shapes found; from a machine-learned potential)

isomer,energy
C/C=C(/C=O)C(C)(C)C,0.00
CC1OC=C1C(C)(C)C,0.85 ± 0.02
C[C@@H]1O[C][C@@H]1C(C)(C)C,2.53 ± 0.02

isomer,energy
C#CCCC(=O)CCC(=O)O,0.00
C#CCCC1=CCC(O)(O)O1,0.72 ± 0.02
C=C=COC(=C)CCC(=O)O,0.98 ± 0.02
O=C(O)CCC1(O)C=C=CC1,1.97 ± 0.09

isomer,energy
O=C(CC(F)(F)F)CC(F)(F)F,0.00
O/C(=C\C(F)(F)F)CC(F)(F)F,0.30 ± 0.04
O/C(=C/C(F)(F)F)CC(F)(F)F,0.41 ± 0.04
O=C(CC(F)(F)F)C(F)C(F)F,0.70 ± 0.04
O=C(CC(F)(F)F)C(F)(F)CF,0.80 ± 0.04

isomer,energy
CC1(Cl)CCSCN1,0.00
CN1SCCC1(C)Cl,0.54 ± 0.02
C=NC(C)(Cl)CCS,0.68 ± 0.02

isomer,energy
CCCC(=O)COP(=O)(O)O,0.00
CCCC1(O)COP(=O)(O)O1,0.14 ± 0.03
CC/C=C(\O)COP(=O)(O)O,0.46 ± 0.03
CCC/C(O)=C/OP(=O)(O)O,0.46 ± 0.03
CC/C=C(/O)COP(=O)(O)O,0.63 ± 0.03

isomer,energy
CC1=C(N=O)CCCO1,0.00
C=CC/C(N=O)=C(/C)O,0.59 ± 0.03
CC12OCCCC1=[N+]2[O-],1.75 ± 0.03